Computed reactions, easiest found (electronic energies, gas phase; ±0.4 kcal/mol)

Reactions of O[C@H]1C=C[C@H]1P

| product | barrier (kcal/mol) | reaction energy (kcal/mol) |
|---|---|---|
| O/C=C/C=C\P | 23.8 | -13.1 |
| O/C=C\C=C\P | 39.0 | -13.2 |
| C=CC(P)C=O | 74.6 | -16.7 |
| O=C/C=C\CP | 76.1 | -19.3 |
| P[C@@H]1C[C@@H]2O[C@H]12 | 78.3 | 11.4 |